Isomers, calculated energies in kcal/mol (gas phase, no zero-point energy; best shapes found; ±0.5 kcal/mol)

C/C(=C\O)C(=O)[SiH3] < C=CC(O)C(=O)[SiH3] < C=C1[C@H](O)[C@@]1(O)[SiH3]
0.0, 9.3, 38.8